Calculated reactions (electronic energies, gas phase; reactants and products apart; machine-learned potential, ±0.03 eV)

CO/[CH:1]=[CH:2]/CCl.F[B:3](F)[F:4] → CO[C@H:1]([C@@H:2](CCl)[B:3](F)F)[F:4] (two become one): broken B3–F4; formed C1–F4, C2–B3; Ea = 0.99 eV   reaction energy 0.62 eV

CO/C=[CH:1]/CCl.F[B:2](F)[F:3] → CO/C=[C:1](/CCl)[B:2](F)F.[FH:3] (exchange): broken C1–H4, B2–F3; formed C1–B2, H4–F3; Ea = 2.21 eV   reaction energy 1.25 eV

CO/[CH:1]=C/CCl.F[B:2](F)[F:3] → CO/[C:1](=C/CCl)[B:2](F)F.[FH:3] (exchange): broken C1–H4, B2–F3; formed C1–B2, H4–F3; Ea = 2.60 eV   reaction energy 1.38 eV

C[O:3]/[CH:1]=C/[CH2:2]Cl.F[B:4](F)F → C[O+:3]([CH2:1]/C=[CH:2]/Cl)[B-:4](F)(F)F (addition): broken C2–H5; formed C1–H5, O3–B4; Ea = 2.89 eV   reaction energy -0.35 eV

F/[CH:1]=[CH:2]\CCl.F[B:3](F)[F:4] → F[CH:1]([CH:2](CCl)[B:3](F)F)[F:4] (two become one): broken B3–F4; formed C1–F4, C2–B3; Ea = 1.44 eV   reaction energy 0.50 eV

F/C=[CH:1]\CCl.F[B:2](F)[F:3] → F/C=[C:1](\CCl)[B:2](F)F.[FH:3] (exchange): broken C1–H4, B2–F3; formed C1–B2, H4–F3; Ea = 2.25 eV   reaction energy 1.15 eV

C1=[CH:3]C[CH:4]=C1.C[C:2]#[C:1]/C=C/CCl → C[C:2]1=[C:1](/C=C/CCl)[C@H:4]2C=C[C@@H:3]1C2 ([4+2] cycloaddition): formed C1–C4, C2–C3; Ea = 1.00 eV   reaction energy -1.50 eV

C1=C[CH:4]=[CH:3]C1.C[C:2]#C/C=[CH:1]/CCl → C[C:2]1=C=C[C@@H:1](CCl)[C@H:4]2C=CC[C@@H:3]12 ([4+2] cycloaddition): formed C1–C4, C2–C3; Ea = 1.18 eV   reaction energy -0.59 eV

C1=C[CH:3]=[CH:4]C1.CC#C/[CH:1]=C/[CH2:2]Cl → CC#C[C@@H:1](/C=[CH:2]/Cl)[C@@H:3]1C=CC[CH2:4]1 (addition): broken C2–H5; formed C1–C3, H5–C4; Ea = 1.47 eV   reaction energy -0.72 eV

C1=C[CH:4]=C[CH2:3]1.C[C:2]#[C:1]/C=C/CCl → C/[C:2](=[CH:1]\C=C\CCl)[CH:4]1C=C[CH:3]=C1 (addition): broken C3–H5; formed C1–H5, C2–C4; Ea = 1.63 eV   reaction energy -1.56 eV

C1=[CH:3]C[CH:4]=C1.F/[CH:1]=[CH:2]\CCl → F[C@@H:1]1[C@H:2](CCl)[C@@H:4]2C=C[C@H:3]1C2 ([4+2] cycloaddition): formed C1–C3, C2–C4; Ea = 0.81 eV   reaction energy -1.36 eV

C1=C[CH:4]=C[CH2:3]1.F/[CH:1]=[CH:2]\CCl → F[CH:1]([CH2:2]CCl)[CH:4]1C=C[CH:3]=C1 (addition): broken C3–H5; formed C1–C4, C2–H5; Ea = 1.38 eV   reaction energy -1.23 eV

C1=C[CH:4]=[CH:3]C1.F/[CH:1]=C\[CH2:2]Cl → F[C@@H:1](/C=[CH:2]/Cl)[C@@H:4]1C=CC[CH2:3]1 (addition): broken C2–H5; formed C1–C4, H5–C3; Ea = 1.64 eV   reaction energy -0.94 eV

C1=C[CH:4]=C[CH2:3]1.F/[CH:1]=[CH:2]\CCl → F[CH2:1][CH:2](CCl)[CH:4]1C=C[CH:3]=C1 (addition): broken C3–H5; formed C1–H5, C2–C4; Ea = 1.68 eV   reaction energy -1.07 eV

C1=C[CH:5]=[CH:4]C1.F/[CH:1]=C\[CH2:2][Cl:3] → F[C@H:1](C=[CH2:2])[C@@H:5]1C=CC[C@@H:4]1[Cl:3] (two become one): broken C2–Cl3; formed C1–C5, Cl3–C4; Ea = 2.03 eV   reaction energy -0.95 eV

C1=[CH:3]C[CH:4]=C1.[SiH3]/[CH:1]=[CH:2]/CCl → [SiH3][C@@H:1]1[C@@H:2](CCl)[C@H:4]2C=C[C@@H:3]1C2 ([4+2] cycloaddition): formed C1–C3, C2–C4; Ea = 0.67 eV   reaction energy -1.22 eV

C1=C[CH:4]=C[CH2:3]1.[SiH3]/[CH:1]=[CH:2]/CCl → [SiH3][CH2:1][CH:2](CCl)[CH:4]1C=C[CH:3]=C1 (addition): broken C3–H5; formed C1–H5, C2–C4; Ea = 1.22 eV   reaction energy -1.02 eV

C1=C[CH:4]=C[CH2:3]1.[SiH3]/[CH:1]=[CH:2]/CCl → [SiH3][CH:1]([CH2:2]CCl)[CH:4]1C=C[CH:3]=C1 (addition): broken C3–H5; formed C1–C4, C2–H5; Ea = 1.28 eV   reaction energy -0.90 eV

C1=[CH:2]C[CH:3]=C1.ClC/C=C/[SiH3:1] → ClC/C=C/[SiH2:1][CH:3]1C=C[CH2:2]C1 (addition): broken Si1–H4; formed Si1–C3, H4–C2; Ea = 1.29 eV   reaction energy -1.15 eV

C1=C[CH:3]=[CH:4]C1.[SiH3]/[CH:1]=C/[CH2:2]Cl → [SiH3][CH:1](/C=[CH:2]\Cl)[CH:4]1CC=C[CH2:3]1 (addition): broken C2–H5; formed C1–C4, H5–C3; Ea = 1.52 eV   reaction energy -0.83 eV

C#C/[CH:1]=[CH:2]/CCl.C1=[CH:3]C[CH:4]=C1 → C#C[C@@H:1]1[C@@H:2](CCl)[C@H:3]2C=C[C@@H:4]1C2 ([4+2] cycloaddition): formed C1–C4, C2–C3; Ea = 0.68 eV   reaction energy -1.23 eV

C1=[CH:3]C[CH:4]=C1.ClC/C=C/[C:1]#[CH:2] → ClC/C=C/[C:1]1=[CH:2][C@@H:3]2C=C[C@H:4]1C2 ([4+2] cycloaddition): formed C1–C4, C2–C3; Ea = 0.95 eV   reaction energy -1.50 eV

C1=C[CH:4]=[CH:3]C1.ClC/[CH:1]=C/C#[CH:2] → ClC[C@H:1]1C=C=[CH:2][C@H:3]2CC=C[C@@H:4]12 ([4+2] cycloaddition): formed C1–C4, C2–C3; Ea = 1.10 eV   reaction energy -0.62 eV

C1=C[CH:4]=C[CH2:3]1.ClC/C=C/[C:1]#[CH:2] → ClC/C=C/[C:1](=[CH2:2])[CH:4]1C=C[CH:3]=C1 (addition): broken C3–H5; formed C1–C4, C2–H5; Ea = 1.40 eV   reaction energy -1.65 eV

C#C/[CH:1]=C/[CH2:2]Cl.C1=C[CH:4]=[CH:3]C1 → C#C[C@@H:1](/C=[CH:2]\Cl)[C@@H:4]1C=CC[CH2:3]1 (addition): broken C2–H5; formed C1–C4, H5–C3; Ea = 1.46 eV   reaction energy -0.77 eV

C#C/[CH:1]=C/[CH2:2]Cl.C1=C[CH:4]=[CH:3]C1 → C#C[CH:1](/C=[CH:2]/Cl)[CH:3]1CC=C[CH2:4]1 (addition): broken C2–H5; formed C1–C3, H5–C4; Ea = 1.53 eV   reaction energy -0.74 eV

C1=[CH:3]C[CH:4]=C1.O=C/[CH:1]=[CH:2]/CCl → O=C[C@@H:1]1[C@@H:2](CCl)[C@H:3]2C=C[C@@H:4]1C2 ([4+2] cycloaddition): formed C1–C4, C2–C3; Ea = 0.60 eV   reaction energy -1.17 eV

C1=C[CH:4]=C[CH2:3]1.OC/[CH:1]=[CH:2]\CCl → OC[CH:1]([CH2:2]CCl)[CH:4]1C=C[CH:3]=C1 (addition): broken C3–H5; formed C1–C4, C2–H5; Ea = 1.34 eV   reaction energy -1.05 eV

C1=C[CH:4]=[CH:3]C1.OC/[CH:1]=C\[CH2:2]Cl → OC[C@H:1](/C=[CH:2]/Cl)[C@H:4]1C=CC[CH2:3]1 (addition): broken C2–H5; formed C1–C4, H5–C3; Ea = 1.57 eV   reaction energy -0.90 eV

C1=[CH:2]C[CH:3]=C1.ClC/C=C\C[OH:1] → ClC/C=C\C[O:1][CH:3]1C=C[CH2:2]C1 (addition): broken O1–H4; formed O1–C3, H4–C2; Ea = 2.19 eV   reaction energy -0.52 eV

C1=[CH:3]C[CH:4]=C1.ClC/C=C\[CH:1]=[O:2] → ClC/C=C\[C@H:1]1[O:2][C@H:4]2C=C[C@@H:3]1C2 ([4+2] cycloaddition): formed C1–C3, O2–C4; Ea = 0.86 eV   reaction energy -0.40 eV

C1=C[CH:4]=[CH:3]C1.ClC/[CH:1]=C\C=[O:2] → ClC[C@H:1]1C=C[O:2][C@H:3]2CC=C[C@@H:4]12 ([4+2] cycloaddition): formed C1–C4, O2–C3; Ea = 1.16 eV   reaction energy -1.15 eV

C1=C[CH:3]=CC1.ClC/[CH:1]=C\C=[O:2] → ClC[CH:1](/C=C\[OH:2])[C:3]1=CCC=C1 (addition): broken C3–H4; formed C1–C3, O2–H4; Ea = 1.60 eV   reaction energy -0.85 eV

C1=C[CH:3]=[CH:4]C1.ClC/C=C/[c:1]1cc[cH:2]s1 → ClC/C=C/[C@@:1]12C=C[C@@H:2](S1)[C@H:3]1C=CC[C@@H:4]21 ([4+2] cycloaddition): formed C1–C4, C2–C3; Ea = 1.35 eV   reaction energy -0.17 eV

C1=C[CH:4]=C[CH2:3]1.ClC/[CH:2]=[CH:1]/c1cccs1 → ClC[CH:2]([CH2:1]c1cccs1)[CH:4]1C=C[CH:3]=C1 (addition): broken C3–H5; formed C1–H5, C2–C4; Ea = 1.49 eV   reaction energy -0.91 eV

C1=[CH:2]C[CH:3]=C1.ClC/C=[CH:1]/c1cccs1 → ClC/C=[C:1](/c1cccs1)[CH:2]1C=C[CH2:3]C1 (addition): broken C1–H4; formed C1–C2, H4–C3; Ea = 1.90 eV   reaction energy -0.79 eV

C1=[CH:3]C[CH:4]=C1.O/[CH:1]=[CH:2]/CCl → O[C@H:1]1[C@H:2](CCl)[C@H:4]2C=C[C@@H:3]1C2 ([4+2] cycloaddition): formed C1–C3, C2–C4; Ea = 1.02 eV   reaction energy -1.17 eV

C1=C[CH:4]=[CH:3]C1.ClC/[CH:1]=C/[OH:2] → ClC[CH:1](C=[O:2])[CH:3]1CC=C[CH2:4]1 (addition): broken O2–H5; formed C1–C3, H5–C4; Ea = 1.19 eV   reaction energy -1.14 eV

C1=[CH:3]C[CH:4]=C1.ClC/C=C\C[C:1]#[CH:2] → ClC/C=C\C[C:1]1=[CH:2][C@@H:3]2C=C[C@H:4]1C2 ([4+2] cycloaddition): formed C1–C4, C2–C3; Ea = 0.99 eV   reaction energy -1.47 eV